Lowest calculated barriers found (gas phase, electronic energies; reactants and products apart; closed-shell steps only; machine-learned potential)

Reactions of C=C=C(CC(=C)N)C(C)(O)Cl
* C=CC(Cl)(CC(=C)N)C(C)=O, barrier 2.45 ± 0.03 eV; ΔE -0.68 ± 0.03 eV
* C#C/C(CC(=C)N)=C(/C)O.Cl, barrier 3.25 ± 0.03 eV; ΔE +0.68 ± 0.03 eV
* C=C1CC(N)=C[C@@H]1[C@](C)(O)Cl, barrier 3.34 ± 0.03 eV; ΔE -1.21 ± 0.03 eV

---

Reactions of NC(=O)C1C=N1.NNC(O)C=S
* NN[C@@H](C=S)O[C@H]1N[C@@H]1C(N)=O, barrier 1.77 ± 0.04 eV; ΔE -0.99 ± 0.04 eV
* N/C([O-])=C\N=C/[NH+](N)C(O)C=S, barrier 1.94 ± 0.04 eV; ΔE +0.22 ± 0.04 eV
* NN([C@@H](O)C=S)[C@](N)(O)[C@H]1C=N1, barrier 2.01 ± 0.04 eV; ΔE +0.05 ± 0.04 eV

---

Reactions of COC(=O)CP.[O+]#C[B-]1=CCC1
* COB1CCC1C(=O)CP.[C-]#[O+], barrier 1.32 ± 0.04 eV; ΔE -2.25 ± 0.04 eV

---

Reactions of CC1=C(C)[C@@H]2C[C@H]12
* CC1=CCC=C1C, barrier 1.27 ± 0.09 eV; ΔE -1.95 ± 0.01 eV
* C=C1C(C)=CC1C, barrier 2.77 ± 0.09 eV; ΔE -0.73 ± 0.01 eV
* C=C1CCC=C1C, barrier 2.93 ± 0.01 eV; ΔE -1.87 ± 0.01 eV

---

Reactions of C=C1CC(C(C)=O)=C(N)S1
* C=C1C/C(=C(\C)O)C(=N)S1, barrier 0.33 ± 0.03 eV; ΔE +0.13 ± 0.03 eV
* C=C/C=C(/C(C)=O)C(N)=S, barrier 3.06 ± 0.09 eV; ΔE +0.47 ± 0.03 eV
* C=C1CC(C(=C)O)C(=N)S1, barrier 3.23 ± 0.03 eV; ΔE +0.60 ± 0.03 eV
* C=C1C/C(=C(\C)[O-])C(=N)[SH+]1, barrier 3.41 ± 0.03 eV; ΔE +2.62 ± 0.03 eV

---

Reactions of CC(=O)/N=C/N.NC1(O)COC1
* C/C([O-])=N/C(N)[NH2+]C1(O)COC1, barrier 0.42 ± 0.04 eV; ΔE +0.24 ± 0.04 eV
* COC1(N)COC1.N/C=N/[C]O, barrier 4.97 ± 0.04 eV; ΔE +2.61 ± 0.04 eV

---

Reactions of [BH3-]O[P+](O)(O)OCC#CC
* [BH3-]O[P+]1(O)OC/C(=C\C)O1, barrier 2.21 ± 0.03 eV; ΔE -0.67 ± 0.03 eV

---

Reactions of CCCc1cccc(C(=O)N=[N+]=[N-])c1
* CCCc1cccc(N=C=O)c1.N#N, barrier 1.38 ± 0.04 eV; ΔE -2.30 ± 0.04 eV